Partners for CP(C)C=C=O: lowest calculated barriers found (gas phase, electronic energies; relative to separate molecules; closed-shell steps only; from a machine-learned potential, ±3 kJ/mol)

| partner | products | barrier (kJ/mol) | reaction energy (kJ/mol) |
|---|---|---|---|
| methyl vinyl ether | COC(C)OC#CP(C)C | 158 | 37 |
| trimethylphosphine | CP(C)CC(=O)CP(C)C | 267 | -101 |
| hydrogen sulfide | CP(C)CC(=O)S | 147 | -105 |
| pyridine | CP(C)[C@H]1C(=O)[C@@H]2C=C[C@H]1N=C2 | 162 | -18 |
| hydroxylamine | CP(C)/C=C(/O)NO | 89 | -63 |
| formonitrile oxide | CP(C)/C=C1/OC=NO1 | 107 | -139 |